Calculated relative energies of isomers, kcal/mol (gas phase, electronic energies; best shapes found; ±0.6 kcal/mol)

isomer,energy
C[C@H]1[C@@H](C(C)(C)Cl)P1O,0
C=CC(PO)C(C)(C)Cl,5
C=CC(C)(C)C(Cl)PO,7

isomer,energy
CCC(=O)c1cc(O)sc1S,0
CCC(=O)C1(/C=C/O)SC1=S,31
CCC(=O)C(=C=CO)C(=S)S,44

isomer,energy
CC1=CC[C@](C)(Cl)[C@H]1C,0
C=C/C(C)=C(\C)C(C)Cl,19
C=C/C(C)=C(/C)C(C)Cl,19
CC1=CC[C@]1(C)[C@H](C)Cl,23
C=C=CC[C@H](C)[C@H](C)Cl,33

isomer,energy
CC[C@](CCl)(C(N)=O)[C@H](C)N,0
CCO/C(N)=C(/CCl)C(C)N,30
CC[OH+]/C([NH-])=C(/CCl)C(C)N,84